Calculated barriers for different R in [R]C=CC#N with hydrogen sulfide (addition) (gas phase, no zero-point energy; relative to separate molecules; lowest routes found; machine-learned potential)

R = trifluoromethyl: N#C/C=C\C(F)(F)F.S → N=C(S)/C=C\C(F)(F)F

| R | barrier (kJ/mol) | reaction energy (kJ/mol) |
|---|---|---|
| isopropenyl | 196 ± 2 | -10 ± 2 |
| phenyl | 205 ± 3 | -11 ± 3 |
| hydroxy | 218 ± 2 | -54 ± 2 |
| methylthio | 192 ± 2 | -21 ± 2 |
| carboxy | 207 ± 2 | -25 ± 2 |
| 4-cyanophenyl | 204 ± 4 | -15 ± 4 |
| trifluoromethyl | 208 ± 3 | -24 ± 3 |
| propynyl | 213 ± 2 | -24 ± 2 |